Calculated relative energies of isomers, eV (gas phase, no zero-point energy; best shapes found)

CC/C(C)=N/C(=S)CN  0.00
C=C(CC)CC(=N)SN  0.34 ± 0.03
CCC1(C)CC(SN)=N1  0.60 ± 0.03
C=C(/N=C(/C)CC)SN  0.66 ± 0.03
CCC1(C)CC(=S=N)N1  1.64 ± 0.03

---

CC1C=C(O)CC1  0.00
CC1(C)CC(=O)C1  0.28 ± 0.01
C=C(O)C=C(C)C  0.55 ± 0.01
C=C(C)/C=C(\C)O  0.56 ± 0.01
CC(C)C1CC1=O  1.25 ± 0.01
C=C1OC1C(C)C  1.55 ± 0.01

---

C=N[C@]12CCC[C@H]1S2  0.00
C=NC1=C(S)CCC1  0.02 ± 0.03
C/N=C1/CCCC1=S  0.15 ± 0.03
C=[NH+]C1=C([S-])CCC1  0.30 ± 0.03

---

C/C(=C/N=O)CO  0.00
C=C(C)CON=O  0.36 ± 0.02
CC1(ON=O)CC1  0.61 ± 0.02
C=C1CONOC1  1.01 ± 0.02